Calculated reaction energies (gas phase, electronic energies; relative to separate molecules; from a machine-learned potential)

reactant: CO[CH:4]=[CH2:3].Clc1ccc(/[CH:1]=C\[OH:2])cc1
product: CO[C@H:4]([C@@H:1](C=[O:2])c1ccc(Cl)cc1)[CH3:3]
bonds: broken O2-H5; formed C1-C4, H5-C3
reaction energy: -116 ± 4 kJ/mol

reactant: CO[CH:4]=[CH2:3].O/C=C\[c:1]1cc[c:2](Cl)cc1
product: CO[C@@H:4]1[C@@:2]2(Cl)C=C[C@:1](/C=C\O)(C=C2)[CH2:3]1
bonds: formed C1-C3, C2-C4
reaction energy: 35 ± 4 kJ/mol

reactant: CO[CH:4]=[CH2:3].O/C=C/O[c:1]1cc[cH:2]cc1
product: CO[C@@H:4]1[C@@:1]2(O/C=C/O)C=C[C@H:2](C=C2)[CH2:3]1
bonds: formed C1-C4, C2-C3
reaction energy: 27 ± 2 kJ/mol

reactant: C(=C\[OH:1])/Oc1ccccc1.CO[CH:3]=[CH2:2]
product: CO[CH2:3][CH2:2][O:1]/C=C/Oc1ccccc1
bonds: broken O1-H4; formed O1-C2, H4-C3
reaction energy: -41 ± 2 kJ/mol

reactant: C/[CH:1]=C/[OH:2].CO[CH:4]=[CH2:3]
product: CO[CH2:4][CH2:3][CH:1](C)C=[O:2]
bonds: broken O2-H5; formed C1-C3, H5-C4
reaction energy: -122 ± 1 kJ/mol

reactant: C/C=C/[OH:1].CO[CH:3]=[CH2:2]
product: C/C=C/[O:1][CH:3](OC)[CH3:2]
bonds: broken O1-H4; formed O1-C3, H4-C2
reaction energy: -80 ± 1 kJ/mol

reactant: CO[CH:4]=[CH2:3].O/[CH:1]=C/[CH3:2]
product: CO[C@H:4]([C@@H:1](O)C=[CH2:2])[CH3:3]
bonds: broken C2-H5; formed C1-C4, H5-C3
reaction energy: -81 ± 1 kJ/mol

reactant: CO[CH:4]=[CH2:3].O/[CH:1]=C/[CH3:2]
product: CO[CH2:4][CH2:3][CH:1](O)C=[CH2:2]
bonds: broken C2-H5; formed C1-C3, H5-C4
reaction energy: -71 ± 1 kJ/mol